Easiest reactions found, calculated (gas phase, no zero-point energy; relative to separate molecules; products apart, ions in contact; closed-shell steps only; from a machine-learned potential)

reactant: C/N=C\Br.O=CO
product: CNC(Br)OC=O
reaction energy: -41 ± 2 kJ/mol
barrier: 58 ± 2 kJ/mol

reactant: C/N=C\Br.O=CO
product: C=NC(Br)C(O)O
reaction energy: 8 ± 2 kJ/mol
barrier: 188 ± 2 kJ/mol

* * *

reactant: C/N=C/C=O.F
product: CNC(F)C=O
reaction energy: -39 ± 2 kJ/mol
barrier: 113 ± 2 kJ/mol

reactant: C/N=C/C=O.F
product: C/N=C/C(O)F
reaction energy: -48 ± 2 kJ/mol
barrier: 150 ± 2 kJ/mol

reactant: C/N=C/C=O.F
product: CN(F)/C=C\O
reaction energy: 159 ± 2 kJ/mol
barrier: 199 ± 2 kJ/mol

* * *

reactant: C=C=C(C)C(Cl)CCl
product: C#C/C(C)=C/CCl.Cl
reaction energy: 78 ± 2 kJ/mol
barrier: 211 ± 3 kJ/mol

reactant: C=C=C(C)C(Cl)CCl
product: C#C/C(C)=C\CCl.Cl
reaction energy: 70 ± 2 kJ/mol
barrier: 213 ± 2 kJ/mol

reactant: C=C=C(C)C(Cl)CCl
product: C=C=C(C)/C=C/Cl.Cl
reaction energy: 67 ± 2 kJ/mol
barrier: 228 ± 2 kJ/mol

reactant: C=C=C(C)C(Cl)CCl
product: C=CC1(C)[C@H](Cl)[C@H]1Cl
reaction energy: -2 ± 2 kJ/mol
barrier: 234 ± 9 kJ/mol

reactant: C=C=C(C)C(Cl)CCl
product: C=C=C(C)/C=C\Cl.Cl
reaction energy: 77 ± 2 kJ/mol
barrier: 236 ± 2 kJ/mol

reactant: C=C=C(C)C(Cl)CCl
product: CC#CC.Cl/C=C/Cl
reaction energy: 109 ± 2 kJ/mol
barrier: 252 ± 2 kJ/mol

reactant: C=C=C(C)C(Cl)CCl
product: C=C=C(C)C(=C)Cl.Cl
reaction energy: 67 ± 2 kJ/mol
barrier: 275 ± 2 kJ/mol

reactant: C=C=C(C)C(Cl)CCl
product: CC1=C(C)[C@H](Cl)[C@H]1Cl
reaction energy: -57 ± 2 kJ/mol
barrier: 372 ± 3 kJ/mol

* * *

reactant: C=NCC#N.NO
product: N#CCNCON
reaction energy: -65 ± 2 kJ/mol
barrier: 183 ± 2 kJ/mol

reactant: C=NCC#N.NO
product: C=NCC(=N)NO
reaction energy: -58 ± 2 kJ/mol
barrier: 217 ± 2 kJ/mol

reactant: C=NCC#N.NO
product: C=NCC(=N)ON
reaction energy: -53 ± 2 kJ/mol
barrier: 224 ± 2 kJ/mol

* * *

reactant: BO.C=NCc1ccccc1
product: C=NCC1=CCC=CC1BO
reaction energy: -1 ± 3 kJ/mol
barrier: 185 ± 3 kJ/mol

reactant: BO.C=NCc1ccccc1
product: C=NCC1=CC(BO)C=CC1
reaction energy: -2 ± 3 kJ/mol
barrier: 188 ± 4 kJ/mol

reactant: BO.C=NCc1ccccc1
product: C=NCC1(BO)C=CCC=C1
reaction energy: 1 ± 3 kJ/mol
barrier: 192 ± 3 kJ/mol

* * *

reactant: C=NC[SiH3].[SiH4]
product: CN([SiH3])C[SiH3]
reaction energy: -144 ± 1 kJ/mol
barrier: 200 ± 2 kJ/mol

reactant: C=NC[SiH3].[SiH4]
product: [SiH3]CNC[SiH3]
reaction energy: -92 ± 1 kJ/mol
barrier: 201 ± 2 kJ/mol

reactant: C=NC[SiH3].[SiH4]
product: [CH]N([SiH3])C[SiH3].[H][H]
reaction energy: 142 ± 2 kJ/mol
barrier: 212 ± 2 kJ/mol

* * *

reactant: C=NCOC
product: C=NC.C=O
reaction energy: 50 ± 2 kJ/mol
barrier: 199 ± 2 kJ/mol

reactant: C=NCOC
product: [CH2-]/[NH+]=C\OC
reaction energy: 139 ± 1 kJ/mol
barrier: 279 ± 2 kJ/mol

reactant: C=NCOC
product: C/N=C/OC
reaction energy: -55 ± 1 kJ/mol
barrier: 307 ± 2 kJ/mol

reactant: C=NCOC
product: C#N.[CH2-][OH+]C
reaction energy: 373 ± 1 kJ/mol
barrier: 430 ± 2 kJ/mol

* * *

reactant: CC1SC1(Br)Br
product: CC(Br)C(=S)Br
reaction energy: -30 ± 2 kJ/mol
barrier: 159 ± 2 kJ/mol

reactant: CC1SC1(Br)Br
product: CC1[C-](Br)[S+]1Br
reaction energy: 127 ± 2 kJ/mol
barrier: 205 ± 2 kJ/mol

reactant: CC1SC1(Br)Br
product: CC(S)=C(Br)Br
reaction energy: -5 ± 2 kJ/mol
barrier: 215 ± 9 kJ/mol

reactant: CC1SC1(Br)Br
product: C=CC(S)(Br)Br
reaction energy: 23 ± 2 kJ/mol
barrier: 250 ± 2 kJ/mol

* * *

reactant: OCN=C=[OH+]
product: O=C=NC[OH2+]
reaction energy: -23 ± 2 kJ/mol
barrier: 137 ± 1 kJ/mol

reactant: OCN=C=[OH+]
product: [O+]#CNCO
reaction energy: -62 ± 1 kJ/mol
barrier: 342 ± 2 kJ/mol

reactant: OCN=C=[OH+]
product: O=CN=C=[OH+].[H][H]
reaction energy: 148 ± 2 kJ/mol
barrier: 407 ± 2 kJ/mol

* * *

reactant: CC(C#N)(CS)C1(Cl)CC1
product: C=S.CC(=C=N)C1(Cl)CC1
reaction energy: 218 ± 3 kJ/mol
barrier: 234 ± 3 kJ/mol

reactant: CC(C#N)(CS)C1(Cl)CC1
product: CC1(C2(Cl)CC2)[C]NSC1
reaction energy: 164 ± 3 kJ/mol
barrier: 257 ± 3 kJ/mol

reactant: CC(C#N)(CS)C1(Cl)CC1
product: C=S.CC(C#N)C1(Cl)CC1
reaction energy: 118 ± 3 kJ/mol
barrier: 353 ± 3 kJ/mol

reactant: CC(C#N)(CS)C1(Cl)CC1
product: CC(=C=N)CS.ClC1=CC1
reaction energy: 329 ± 3 kJ/mol
barrier: 373 ± 3 kJ/mol

reactant: CC(C#N)(CS)C1(Cl)CC1
product: C[C@]1(CS)[C]N[C@H]2C[C@]21Cl
reaction energy: 168 ± 3 kJ/mol
barrier: 402 ± 3 kJ/mol

reactant: CC(C#N)(CS)C1(Cl)CC1
product: C[C@]1(CS)C(=N)[C@@H]2C[C@@]21Cl
reaction energy: 83 ± 3 kJ/mol
barrier: 437 ± 3 kJ/mol

* * *

reactant: Br.C=NCc1ccc(C#N)cc1
product: C=NCc1ccc(C(=N)Br)cc1
reaction energy: -23 ± 4 kJ/mol
barrier: 121 ± 4 kJ/mol

reactant: Br.C=NCc1ccc(C#N)cc1
product: C=NC[C@@]1(Br)C=C[C@@H](C#N)C=C1
reaction energy: 70 ± 4 kJ/mol
barrier: 164 ± 4 kJ/mol

reactant: Br.C=NCc1ccc(C#N)cc1
product: C=NCC1(Br)C=CC(C#N)=CC1
reaction energy: 48 ± 4 kJ/mol
barrier: 172 ± 4 kJ/mol

reactant: Br.C=NCc1ccc(C#N)cc1
product: C=NCC1=CC=C(C#N)CC1Br
reaction energy: 40 ± 4 kJ/mol
barrier: 182 ± 4 kJ/mol

reactant: Br.C=NCc1ccc(C#N)cc1
product: C=NC[C@@H]1C=C[C@](Br)(C#N)C=C1
reaction energy: 86 ± 4 kJ/mol
barrier: 184 ± 4 kJ/mol

* * *

reactant: O[C@H]1S[C@@]1(F)C1CC1
product: O=CC(F)(S)C1CC1
reaction energy: -23 ± 2 kJ/mol
barrier: 130 ± 2 kJ/mol

reactant: O[C@H]1S[C@@]1(F)C1CC1
product: OC(F)C(=S)C1CC1
reaction energy: -47 ± 2 kJ/mol
barrier: 182 ± 2 kJ/mol

reactant: O[C@H]1S[C@@]1(F)C1CC1
product: O/C(S)=C(/F)C1CC1
reaction energy: 7 ± 2 kJ/mol
barrier: 199 ± 9 kJ/mol

reactant: O[C@H]1S[C@@]1(F)C1CC1
product: OC(F)(C=S)C1CC1
reaction energy: -29 ± 2 kJ/mol
barrier: 213 ± 2 kJ/mol

reactant: O[C@H]1S[C@@]1(F)C1CC1
product: O[C@@H](S)[C@]1(F)[C@H]2C[C@H]21
reaction energy: 75 ± 2 kJ/mol
barrier: 269 ± 2 kJ/mol